Computed reactions, easiest found (electronic energies, gas phase; products apart)

# COc1ccc(CC(O)OC)cc1
* CO.COc1ccc(CC=O)cc1, barrier 2.05 ± 0.02 eV, energy change 0.71 ± 0.02 eV  (loss of methanol)
* C=C1C=CC(OC)=CC1.COC=O, barrier 2.84 ± 0.03 eV, energy change 1.41 ± 0.02 eV
* COC=O.COc1ccc(C)cc1, barrier 3.53 ± 0.02 eV, energy change 0.10 ± 0.02 eV

# C#CC(O)(CCOC)OC
* C#CC(=O)CCOC.CO, barrier 1.96 ± 0.02 eV, energy change 0.42 ± 0.02 eV  (loss of methanol)
* C=C=C(O)CCOC.C=O, barrier 2.06 ± 0.02 eV, energy change 0.54 ± 0.02 eV  (loss of formaldehyde)
* C#C.COCCC(=O)OC, barrier 2.50 ± 0.02 eV, energy change -0.19 ± 0.02 eV  (loss of acetylene)
* C=C1OC1(CCOC)OC, barrier 3.14 ± 0.02 eV, energy change 0.06 ± 0.02 eV

# COC(O)(COC(F)(F)F)C(=O)O
* CO.O=C(O)C(=O)COC(F)(F)F, barrier 2.02 ± 0.04 eV, energy change 0.82 ± 0.04 eV  (loss of methanol)
* C=O.OC(O)=C(O)COC(F)(F)F, barrier 3.16 ± 0.04 eV, energy change 1.61 ± 0.04 eV  (loss of formaldehyde)
* COC(=O)C(=O)O.COC(F)(F)F, barrier 4.14 ± 0.04 eV, energy change 0.09 ± 0.04 eV

# COc1ccc(CC(O)(OC)SC)cc1
* C=C1C=CC(OC)=CC1.COC(=O)SC, barrier 2.38 ± 0.05 eV, energy change 1.03 ± 0.05 eV

# COC(O)(CN)COC(F)(F)F
* CO.NCC(=O)COC(F)(F)F, barrier 2.07 ± 0.04 eV, energy change 0.77 ± 0.04 eV  (loss of methanol)
* CO/C(=C\OC(F)(F)F)CN.O, barrier 3.14 ± 0.04 eV, energy change 1.08 ± 0.04 eV  (loss of water)
* CNCC(O)(O)COC(F)(F)F, barrier 3.26 ± 0.04 eV, energy change -0.18 ± 0.04 eV
* COC(=O)CN.COC(F)(F)F, barrier 3.63 ± 0.04 eV, energy change 0.08 ± 0.04 eV
* CN.COC(=O)COC(F)(F)F, barrier 3.80 ± 0.04 eV, energy change 0.32 ± 0.04 eV  (loss of methylamine)

# COC(O)(CBr)C1CC1
* CO.O=C(CBr)C1CC1, barrier 1.83 ± 0.03 eV, energy change 0.40 ± 0.03 eV  (loss of methanol)
* CO/C(=C\Br)C1CC1.O, barrier 2.95 ± 0.03 eV, energy change 0.93 ± 0.03 eV  (loss of water)
* CBr.COC(=O)C1CC1, barrier 3.16 ± 0.03 eV, energy change -0.23 ± 0.03 eV  (loss of bromomethane)
* C1CC1.COC(=O)CBr, barrier 3.19 ± 0.03 eV, energy change 0.11 ± 0.03 eV
* COC(CBr)=C1CC1.O, barrier 3.20 ± 0.03 eV, energy change 1.16 ± 0.03 eV  (loss of water)

# COC(=O)C(C)(O)OC
* CO.COC(=O)C(C)=O, barrier 2.09 ± 0.02 eV, energy change 0.68 ± 0.02 eV  (loss of methanol)
* CO.COC(C)=O.[C-]#[O+], barrier 2.43 ± 0.02 eV, energy change 0.59 ± 0.02 eV
* C=O.CO/C(O)=C(\C)O, barrier 3.09 ± 0.02 eV, energy change 1.90 ± 0.02 eV  (loss of formaldehyde)
* C=C(OC)C(=O)OC.O, barrier 3.45 ± 0.02 eV, energy change 0.82 ± 0.02 eV  (loss of water)
* CO[C@@]1(O)CO[C@@]1(C)O, barrier 3.96 ± 0.02 eV, energy change 0.88 ± 0.02 eV

# COC(O)(CF)C[Si](C)(C)C
* C=C(O)CF.CO[Si](C)(C)C, barrier 1.81 ± 0.03 eV, energy change -0.14 ± 0.03 eV
* C=C(CF)OC.C[Si](C)(C)O, barrier 1.92 ± 0.03 eV, energy change -0.30 ± 0.03 eV
* CO/C(=C/[Si](C)(C)C)CF.O, barrier 2.91 ± 0.03 eV, energy change 0.70 ± 0.03 eV  (loss of water)
* COC(=O)CF.C[Si](C)(C)C, barrier 3.28 ± 0.03 eV, energy change -0.04 ± 0.03 eV